Calculated reactions, lowest barriers found (gas phase, electronic energies; relative to separate molecules; machine-learned potential, ±0.8 kcal/mol)

reaction, reaction energy, barrier (kcal/mol)
FSC1=CC1Br.O/C=C1/NC1O >> O[C@@H]1N=C1[C@@H](O)[C@H]1[C@@H](Br)[C@@H]1SF  -49  23
FSC1=CC1Br.O/C=C1/NC1O >> O/C=C1/N[C@@H]1O[C@@]1(SF)C[C@@H]1Br  -32  46
FSC1=CC1Br.O/C=C1/NC1O >> O/C=C1/N[C@@H]1O[C@H]1[C@H](Br)[C@@H]1SF  -29  46